Isomers by computed energy, kcal/mol (gas phase, electronic energies; best shapes found; ±0.6 kcal/mol)

| isomer | energy |
|---|---|
| N[C@@]1(O)OC(=O)C[C@@H]1O | 0.0 |
| N=C(O)C(O)CC(=O)O | 2.7 |
| CC(=O)OC(N)(O)C=O | 10.7 |
| C=C(O)OC(N)(O)C=O | 36.7 |

---

| isomer | energy |
|---|---|
| C=C(C=O)[C@H]1C[C@H]1S | 0.0 |
| CC1=C[C@H](C=S)[C@@H]1O | 5.6 |
| C=C1C[C@H](C=S)[C@@H]1O | 6.3 |
| C=C1[C@@H]2[C@H](S)[C@@H]2[C@@H]1O | 14.0 |